Calculated reaction energies (gas phase, no zero-point energy; reactants and products apart; closed-shell steps only; from a machine-learned potential, ±0.6 kcal/mol)

{
  "reactant": "CC1SCCCCS1",
  "reactions_kcal_mol": [
    {
      "product": "C=CSCCCCS",
      "reaction_energy": 18.5
    },
    {
      "product": "C[CH-][S+]1CCCCS1",
      "reaction_energy": 36.6,
      "type": "[1,2] shift of a group"
    },
    {
      "product": "CCSCCCC=S",
      "reaction_energy": 15.7
    },
    {
      "product": "C1CCSC1.CC=S",
      "reaction_energy": 19.4
    },
    {
      "product": "C=CCCSC(C)S",
      "reaction_energy": 17.5
    },
    {
      "product": "CCCCSC(C)=S",
      "reaction_energy": 1.7
    },
    {
      "product": "CCSCC/C=C/S",
      "reaction_energy": 16.4
    },
    {
      "product": "C[C@H]1SCC[C@@H](C)S1",
      "reaction_energy": -6.5
    },
    {
      "product": "C=CCSC(C)SC",
      "reaction_energy": 18.6
    }
  ]
}

* * *

{
  "reactant": "O=C(Br)C(O)F.S=C1COC1=S",
  "reactions_kcal_mol": [
    {
      "product": "O[C@H](F)[C@]1(Br)OSC2=C(OC2)S1",
      "reaction_energy": 16.0,
      "type": "[4+2] cycloaddition"
    },
    {
      "product": "O=C(Br)C(F)OSC1=C(S)OC1",
      "reaction_energy": 10.7,
      "type": "addition"
    },
    {
      "product": "O=C(Br)[C@H](F)O[C@]1(S)OCC1=S",
      "reaction_energy": -0.2,
      "type": "addition"
    },
    {
      "product": "O=C(Br)C(F)OC(=S)C(=S)CO",
      "reaction_energy": -16.2
    },
    {
      "product": "O=C(Br)C(F)OSC1=C(S)CO1",
      "reaction_energy": 17.2,
      "type": "addition"
    }
  ]
}

* * *

{
  "reactant": "C=C(ON(C)O)C1OS1",
  "reactions_kcal_mol": [
    {
      "product": "C=NO.CC(=O)C1OS1",
      "reaction_energy": -31.0
    },
    {
      "product": "CC(=O)C1OS1.CN=O",
      "reaction_energy": -18.1
    },
    {
      "product": "C=C(O)C1OS1.CN=O",
      "reaction_energy": -8.7
    },
    {
      "product": "C=C(ON(C)O)C(=O)S",
      "reaction_energy": -38.3
    }
  ]
}

* * *

{
  "reactant": "C=C(N)N(O)C(NC)SNC",
  "reactions_kcal_mol": [
    {
      "product": "C/C(N)=N/O.C/N=C/SNC",
      "reaction_energy": -9.0
    },
    {
      "product": "CN[C@H]1SN(C)[C@@](C)(N)N1O",
      "reaction_energy": -15.6
    },
    {
      "product": "C=C(N)/N=C(\\NC)SNC.O",
      "reaction_energy": -38.5,
      "type": "loss of water"
    }
  ]
}

* * *

{
  "reactant": "C=C(S)OC(Cl)CC",
  "reactions_kcal_mol": [
    {
      "product": "C=C(S)O/C=C/C.Cl",
      "reaction_energy": 19.8,
      "type": "loss of hydrogen chloride"
    },
    {
      "product": "C=C=S.CCC(O)Cl",
      "reaction_energy": 15.8
    },
    {
      "product": "C/C=C\\Cl.CC(=O)S",
      "reaction_energy": -2.0
    },
    {
      "product": "C/C=C/Cl.CC(=O)S",
      "reaction_energy": -1.4
    },
    {
      "product": "CCC(Cl)OC(C)=S",
      "reaction_energy": -15.7,
      "type": "[1,3] hydrogen shift"
    },
    {
      "product": "C=C(S)OCC(C)Cl",
      "reaction_energy": 0.5
    }
  ]
}

* * *

{
  "reactant": "FCN[Si@H]1[C@H]2C[C@H]21",
  "reactions_kcal_mol": [
    {
      "product": "C=C/C=[SiH]/NCF",
      "reaction_energy": -1.0
    },
    {
      "product": "FC/N=[SiH]/C1CC1",
      "reaction_energy": 4.6
    },
    {
      "product": "F[C@H]1N[Si@@H]1C1CC1",
      "reaction_energy": 6.2
    }
  ]
}

* * *

{
  "reactant": "C=CC[C@H]1CC[C@H](SC)C1",
  "reactions_kcal_mol": [
    {
      "product": "C=CCC1CC=CC1.CS",
      "reaction_energy": 21.8,
      "type": "loss of methanethiol"
    },
    {
      "product": "CS[C@@H]1C[C@@H]2C[C@H]1[C@@H](C)C2",
      "reaction_energy": -16.1
    },
    {
      "product": "CS[C@@]12CCC[C@@H](CC1)C2",
      "reaction_energy": -21.2
    },
    {
      "product": "CS[C@H]1CC[C@@H]2CCC[C@@H]21",
      "reaction_energy": -18.8
    },
    {
      "product": "CS[C@H]1C[C@@H]2CCC[C@@H]2C1",
      "reaction_energy": -18.7
    }
  ]
}

* * *

{
  "reactant": "C[C@H]1C[C@@](C)(N)C(=S)[C@H]1Br",
  "reactions_kcal_mol": [
    {
      "product": "C[C@@]1(Br)CC(=S)[C@](C)(N)C1",
      "reaction_energy": -2.5
    },
    {
      "product": "C[C@H](CBr)C[C@@]1(C)NC1=S",
      "reaction_energy": 30.3
    }
  ]
}

* * *

{
  "reactant": "CO[C@]1(PC)C[C@@H]1C",
  "reactions_kcal_mol": [
    {
      "product": "CCC/C(OC)=P/C",
      "reaction_energy": -8.4
    },
    {
      "product": "C/P=C1\\CC1C.CO",
      "reaction_energy": 22.6,
      "type": "loss of methanol"
    },
    {
      "product": "CO/C(=P\\C)C(C)C",
      "reaction_energy": -8.5
    }
  ]
}

* * *

{
  "reactant": "S[C@H]1CC[C@H](Oc2ccccc2)C1",
  "reactions_kcal_mol": [
    {
      "product": "C1=CC(Oc2ccccc2)CC1.S",
      "reaction_energy": 20.1,
      "type": "loss of hydrogen sulfide"
    },
    {
      "product": "CCC(CC=S)Oc1ccccc1",
      "reaction_energy": 14.9
    },
    {
      "product": "S[C@H]1C[C@H]2[C@@H](C1)OC1=CCC=C[C@H]12",
      "reaction_energy": 14.0
    }
  ]
}

* * *

{
  "reactant": "C=CNP.CN(O)SS",
  "reactions_kcal_mol": [
    {
      "product": "CN(O)SSCCNP",
      "reaction_energy": -18.9,
      "type": "addition"
    },
    {
      "product": "CN(OCCNP)SS",
      "reaction_energy": -10.8,
      "type": "addition"
    }
  ]
}

* * *

{
  "reactant": "CC(=O)[C@]1(F)CBC[C@H](O)C1",
  "reactions_kcal_mol": [
    {
      "product": "C[C@@]1(O)O[C@H]2CBC[C@]1(F)C2",
      "reaction_energy": -3.4
    },
    {
      "product": "C=C(O)[C@]1(F)CBC[C@H](O)C1",
      "reaction_energy": 11.8,
      "type": "[1,3] hydrogen shift"
    },
    {
      "product": "C.O=C1O[C@H]2CBC[C@]1(F)C2",
      "reaction_energy": -2.3,
      "type": "loss of methane"
    },
    {
      "product": "CC(=O)O[C@H]1CBC[C@H](F)C1",
      "reaction_energy": -10.8
    },
    {
      "product": "CC(=O)C(C)(F)CBCC=O",
      "reaction_energy": 8.8
    }
  ]
}